Calculated reaction path (gas phase, no zero-point energy; machine-learned potential, ±0.7 kcal/mol)

On1[nH]soc(Cl)c1CF → NSO/C(Cl)=C(/CF)N=O

14
reactant, positions in Å
O 0.2 1.6 1.4
N -0.1 1.2 0.1
N -1.6 1.2 0.1
S -2.2 0.5 -1.3
O -1.8 -1.1 -0.8
C -0.5 -1.2 -0.5
Cl 0.1 -2.8 -0.7
C 0.3 -0.2 -0.1
C 1.8 -0.3 -0.0
F 2.4 -0.2 -1.3
H -0.2 1.0 2.0
H -1.9 2.2 0.2
H 2.2 0.5 0.6
H 2.1 -1.3 0.4

14
transition state, 42.7 kcal/mol above the reactant
O 0.1 1.4 1.6
N 0.0 1.2 0.2
N -1.5 1.3 0.2
S -2.3 0.3 -0.9
O -1.8 -1.1 -0.3
C -0.4 -1.2 -0.4
Cl 0.1 -2.8 -0.7
C 0.4 -0.2 -0.1
C 1.9 -0.3 -0.1
F 2.4 -0.0 -1.4
H -1.3 1.1 1.3
H -1.7 2.3 0.0
H 2.3 0.4 0.6
H 2.2 -1.3 0.1

14
product, -18.5 kcal/mol relative to the reactant
O 1.1 2.0 0.5
N 0.3 1.1 0.4
N -2.6 1.3 0.4
S -2.3 0.4 -0.8
O -1.5 -1.0 -0.2
C -0.2 -1.1 -0.3
Cl 0.3 -2.7 -0.7
C 0.8 -0.2 -0.0
C 2.2 -0.4 -0.2
F 2.6 -0.1 -1.5
H -3.4 1.1 1.1
H -1.8 1.8 0.8
H 2.8 0.3 0.5
H 2.5 -1.4 -0.0

Bond lengths, start to saddle to product (Å; atoms in order): O1–H11 0.97, 1.50, 4.59; N2–N3 1.46, 1.51, 2.89; N3–H11 2.31, 1.15, 1.01